Easiest reactions found, calculated (gas phase, no zero-point energy; reactants and products apart; machine-learned potential)

Start: CC(C)=C(S)Cl.CC(F)C(F)=S
→ C[C@H](F)[C@@H](F)SC(C)(C)C(=S)Cl: barrier 80 ± 4 kJ/mol, ΔE -83 ± 4 kJ/mol  (addition)
→ C[C@H](F)[C@@](F)(S)C(C)(C)C(=S)Cl: barrier 99 ± 4 kJ/mol, ΔE -63 ± 4 kJ/mol  (addition)
→ CC(C)=C(Cl)S[C@](F)(S)[C@H](C)F: barrier 114 ± 4 kJ/mol, ΔE -66 ± 4 kJ/mol  (addition)
→ C/C(F)=C(\F)SC(C)(C)C(S)Cl: barrier 147 ± 4 kJ/mol, ΔE -50 ± 4 kJ/mol  (addition)

---

Start: CO[C@](C)(O)[C@@H](O)CO
→ CC(=O)C(O)CO.CO: barrier 197 ± 2 kJ/mol, ΔE 40 ± 2 kJ/mol  (loss of methanol)

---

Start: C/C=C\OC#CN1OS1.CC/C(S)=C\S
→ C/C=C\O/C(=C\N1OS1)C(S)C(=S)CC: barrier 76 ± 4 kJ/mol, ΔE -233 ± 4 kJ/mol  (addition)